Calculated reaction energies (gas phase, no zero-point energy; reactants and products apart; closed-shell steps only; machine-learned potential)

Start: C/C=C/[C@](C)(OC)[C@@H](C)N=S

| product | reaction energy (kcal/mol) | kind |
|---|---|---|
| C/C=N/S.CC=C=C(C)OC | +16 ± 2 |  |
| CO[C@@]1(C)C[C@@H](C)SN=C1C | -40 ± 2 |  |
| C=O.CC/C=C(\C)C(C)N=S | +11 ± 2 | loss of formaldehyde |
| C/C=C/C(C)(OC)/C(C)=N\S | -16 ± 2 | [1,3] hydrogen shift |
| C/C=C/[C@](C)(O)[C@@H](CC)N=S | -11 ± 2 |  |

Start: C=C=C(C)C(C)=S

| product | reaction energy (kcal/mol) | kind |
|---|---|---|
| C#C/C(C)=C(/C)S | +6 ± 1 | [1,5] hydrogen shift |
| C=C/C(C)=C1\CS1 | -2 ± 1 |  |
| CC#CCC(C)=S | +4 ± 1 | [1,3] shift of a group |
| C=C=C(C)C(=C)S | +7 ± 1 | [1,3] hydrogen shift |
| C#C/C(C)=C(\C)S | +5 ± 1 | [1,5] hydrogen shift |
| C=C1SC(=C)C1C | -7 ± 1 |  |

Start: C1=C2CCP2C1.C=C(CO)NC

| product | reaction energy (kcal/mol) | kind |
|---|---|---|
| C=C(COC12CCP1CC2)NC | -46 ± 1 | addition |

Start: CCC(O)CSNC

| product | reaction energy (kcal/mol) | kind |
|---|---|---|
| CC/C=C/SNC.O | +15 ± 1 | loss of water |
| C/C=C/CSNC.O | +15 ± 1 | loss of water |
| C/C=C\CSNC.O | +16 ± 1 | loss of water |

Start: Cc1nnc[nH]1.N/C(O)=C/P

| product | reaction energy (kcal/mol) | kind |
|---|---|---|
| Cc1nc[nH]n1.NC(=O)CP | -23 ± 1 |  |
| C[C@]1([C@H](P)C(=N)O)NC=NN1 | +3 ± 1 | addition |
| CC1(P/C=C(/N)O)NC=NN1 | +5 ± 1 | addition |

Start: CNSC(=C=CS)OC

| product | reaction energy (kcal/mol) | kind |
|---|---|---|
| C=N.COC(=S)/C=C/S | -19 ± 1 |  |
| C=N.COC(=S)/C=C\S | -20 ± 1 |  |
| CNS/C(=C\C=S)OC | -19 ± 1 | [1,3] hydrogen shift |
| CNSC#CC=S.CO | +15 ± 1 | loss of methanol |
| C=O.CNSC#CCS | +18 ± 1 | loss of formaldehyde |